Substitution at carbon, calculated barrier (gas phase, no zero-point energy; relative to separate molecules; closed-shell steps only)

barrier in kcal/mol
C=[N+]=[N-].c1ccc(C2CO2)nc1 | N#N.[CH2-][n+]1ccccc1C1CO1 | 27 ± 1
C=[N+]=[N-].NCc1ccccn1 | N#N.[CH2-][n+]1ccccc1CN | 27 ± 1
CCO.O=[N+]([O-])c1ccccn1 | CC[OH+]c1ccccn1.O=N[O-] | 54 ± 1
CS.O=[N+]([O-])c1ccccn1 | CO[N+](=O)c1ccccn1.[SH-] | 80 ± 2
C[C@H]1NO[C@@H]1C.O=C(Br)CNO | CC1O[NH+](C(=O)CNO)C1C.[Br-] | -2 ± 1